Loss of ethane, calculated (electronic energies, gas phase; products apart; closed-shell steps only; from a machine-learned potential, ±0.5 kcal/mol)

(barrier, reaction energy; kcal/mol)
CCC(O)OC | CC.COC=O | 83 | 1
CC[C@@H](O)[C@@H](CC)OC | CC.CC/C(=C/O)OC | 121 | 21
CCC(C)(O)OC | CC.COC(C)=O | 80 | -3
CC[C@@H](O)[C@@H](CC)OC | CC.CCC(C=O)OC | 93 | 16
C=NC(S)(CC)SCO | C=NC(=S)SCO.CC | 75 | 8
CCC(O)C/C(=N\C)C(C)=O | C/N=C(\CC=O)C(C)=O.CC | 92 | 15
CCOC(NC)C(=N)CC | CC.CCOC(C#N)NC | 100 | 9
CCC(O)(CC(F)(F)F)OC | CC.COC(=O)CC(F)(F)F | 82 | -1
CCC(O)(CCCO)OC | CC.COC(=O)CCCO | 85 | -4
C=C=C([C@@H](C)C=C)[C@@H](O)CC | C=C=C(C=O)C(C)C=C.CC | 93 | 10